Easiest reactions found, calculated (electronic energies, gas phase; reactants and products apart; closed-shell steps only; machine-learned potential)

reactant: C=C=CC(=S)/C(C)=N/C(C)C
product: C=C=C/C(S)=C(/C)N=C(C)C
barrier: 62.9 ± 0.8 kcal/mol
reaction energy: -2.5 ± 0.8 kcal/mol

---

reactant: O=C1OC[SiH2]S1
product: C1O[SiH2]1.O=C=S
barrier: 48.2 ± 0.4 kcal/mol
reaction energy: 24.6 ± 0.4 kcal/mol

reactant: O=C1OC[SiH2]S1
product: O=COC[SiH]=S
barrier: 57.0 ± 0.4 kcal/mol
reaction energy: 18.2 ± 0.4 kcal/mol

reactant: O=C1OC[SiH2]S1
product: C1[SiH2]S1.O=C=O
barrier: 58.6 ± 0.4 kcal/mol
reaction energy: 0.1 ± 0.4 kcal/mol

reactant: O=C1OC[SiH2]S1
product: O=[C-]/[S+]=[SiH]\CO
barrier: 76.3 ± 0.4 kcal/mol
reaction energy: 53.9 ± 0.4 kcal/mol

reactant: O=C1OC[SiH2]S1
product: O=C(S)OC=[SiH2]
barrier: 83.2 ± 0.4 kcal/mol
reaction energy: 54.9 ± 0.4 kcal/mol

reactant: O=C1OC[SiH2]S1
product: O=C[SiH2]SC=O
barrier: 85.9 ± 0.5 kcal/mol
reaction energy: 20.9 ± 0.4 kcal/mol

---

reactant: CCC(N)(O)c1ccc(C(F)(F)F)cc1
product: CCC(=O)c1ccc(C(F)(F)F)cc1.N
barrier: 40.4 ± 1.1 kcal/mol
reaction energy: 6.1 ± 1.1 kcal/mol

reactant: CCC(N)(O)c1ccc(C(F)(F)F)cc1
product: CCC(=N)c1ccc(C(F)(F)F)cc1.O
barrier: 54.9 ± 1.1 kcal/mol
reaction energy: 11.3 ± 1.1 kcal/mol

---

reactant: C/C=C\N=C/N.NC1=CCC1F
product: C[C@H](C/N=C\N)[C@@H]1C[C@H](F)C1=N
barrier: 33.4 ± 0.8 kcal/mol
reaction energy: -28.1 ± 0.8 kcal/mol

---

reactant: CSCC(N)(O)c1ccc(C#N)cc1
product: CSCC(=O)c1ccc(C#N)cc1.N
barrier: 41.6 ± 1.0 kcal/mol
reaction energy: 8.3 ± 1.0 kcal/mol

reactant: CSCC(N)(O)c1ccc(C#N)cc1
product: CSCC(N)=O.N#Cc1ccccc1
barrier: 74.6 ± 1.0 kcal/mol
reaction energy: -0.2 ± 1.0 kcal/mol

---

reactant: N#CCC(N)(O)C1CCC1
product: N.N#CCC(=O)C1CCC1
barrier: 41.5 ± 0.7 kcal/mol
reaction energy: 10.8 ± 0.7 kcal/mol

reactant: N#CCC(N)(O)C1CCC1
product: C=C=N.NC(=O)C1CCC1
barrier: 44.4 ± 0.7 kcal/mol
reaction energy: 25.9 ± 0.7 kcal/mol

reactant: N#CCC(N)(O)C1CCC1
product: N#C/C=C(\N)C1CCC1.O
barrier: 54.1 ± 0.7 kcal/mol
reaction energy: 8.8 ± 0.7 kcal/mol

reactant: N#CCC(N)(O)C1CCC1
product: CC#N.NC(=O)C1CCC1
barrier: 55.0 ± 0.7 kcal/mol
reaction energy: -2.0 ± 0.7 kcal/mol

reactant: N#CCC(N)(O)C1CCC1
product: N#CCC(=N)C1CCC1.O
barrier: 58.0 ± 0.7 kcal/mol
reaction energy: 15.6 ± 0.7 kcal/mol

reactant: N#CCC(N)(O)C1CCC1
product: C=C=N.NC(O)=C1CCC1
barrier: 66.5 ± 0.7 kcal/mol
reaction energy: 51.5 ± 0.7 kcal/mol

reactant: N#CCC(N)(O)C1CCC1
product: N=C1CC(O)(C2CCC2)N1
barrier: 93.1 ± 0.7 kcal/mol
reaction energy: 16.6 ± 0.7 kcal/mol

---

reactant: BrC1=C=NN=C1.O=C(Br)C1CS1
product: O=C(Br)C1Cn2ncc(Br)c2S1
barrier: 33.9 ± 2.3 kcal/mol
reaction energy: -122.6 ± 2.2 kcal/mol

---

reactant: C=C(O)C1(OC)CS1
product: C=C(O)/C(=C\S)OC
barrier: 47.3 ± 0.6 kcal/mol
reaction energy: 3.8 ± 0.6 kcal/mol

reactant: C=C(O)C1(OC)CS1
product: C=C(O)C(C=S)OC
barrier: 49.7 ± 0.6 kcal/mol
reaction energy: 7.6 ± 0.6 kcal/mol

reactant: C=C(O)C1(OC)CS1
product: COC1(S)CCC1=O
barrier: 55.5 ± 0.6 kcal/mol
reaction energy: -3.1 ± 0.6 kcal/mol

reactant: C=C(O)C1(OC)CS1
product: CO/C(C=S)=C(/C)O
barrier: 63.8 ± 2.1 kcal/mol
reaction energy: -3.0 ± 0.6 kcal/mol

reactant: C=C(O)C1(OC)CS1
product: C=C(O)C(=O)CSC
barrier: 66.4 ± 2.1 kcal/mol
reaction energy: -19.6 ± 0.6 kcal/mol